Computed activation energies (gas phase, electronic energies; closed-shell steps only; from a machine-learned potential)

CC(C)[SiH](O)CN
  CC(C)[Si-](O)C[NH3+]   Ea = 61 ± 1 kcal/mol  ([1,3] hydrogen shift)
  CC(C)[SiH]=O.CN   Ea = 70 ± 1 kcal/mol  (loss of methylamine)
  CCC.NC[SiH]=O   Ea = 72 ± 1 kcal/mol
  CC(C)[Si]1(O)CN1.[H][H]   Ea = 74 ± 1 kcal/mol  (loss of hydrogen)
  CC(C)[Si](C)(N)O   Ea = 74 ± 1 kcal/mol
  CC(C)=[SiH]CN.O   Ea = 77 ± 1 kcal/mol  (loss of water)
  CCC.O[SiH]1CN1   Ea = 77 ± 1 kcal/mol
  C[C@H]1C[Si@@]1(O)CN.[H][H]   Ea = 88 ± 1 kcal/mol  (loss of hydrogen)
  C.C=C[SiH](O)CN   Ea = 89 ± 2 kcal/mol  (loss of methane)

SC/C=C\C1CO1
  O=C/C=C\CCS   Ea = 56 ± 2 kcal/mol
  OC/C=C\C=C/S   Ea = 56 ± 1 kcal/mol
  C1O[C@H]1C[C@H]1CS1   Ea = 57 ± 1 kcal/mol
  C=C/C=C1\CO1.S   Ea = 59 ± 1 kcal/mol  (loss of hydrogen sulfide)
  CO/C=C/C=C/S   Ea = 69 ± 1 kcal/mol
  OCC=C=CCS   Ea = 73 ± 1 kcal/mol

C=CCO[C@](C)(O)[C@H](C)F
  C=CCO.CC(=O)C(C)F   Ea = 46 ± 1 kcal/mol
  C.C=CCOC(=O)C(C)F   Ea = 81 ± 1 kcal/mol  (loss of methane)